Computed barriers and reaction energies (gas phase, no zero-point energy; machine-learned potential)

C#CN=[C:1]=C(C)/C=[CH:2]/C → C#C/N=[C:1]1\C(C)=C[CH:2]1C (ring closure (ring of 4)): formed C1–C2; Ea = 32.5 ± 0.6 kcal/mol; reaction energy -7.8 ± 0.6 kcal/mol

C#[C:1][N:2]=C=C(C)/C=[CH:3]/C → C#[C:1][CH:3](C)/C=C(/C)C#[N:2] ([1,5] shift of a group): broken C1–N2; formed C1–C3; Ea = 48.2 ± 0.7 kcal/mol; reaction energy -34.9 ± 0.6 kcal/mol

CC(=[C:2]=NC#[CH:1])/[CH:3]=[CH:4]/C → CC1=[C:2]2N=C=[CH:1][C@H:4](C)[C@@H:3]12 (rearrangement): formed C1–C4, C2–C3; Ea = 48.8 ± 0.6 kcal/mol; reaction energy 35.2 ± 0.7 kcal/mol

C/C=C/C(C)=[C:2]=NC#[CH:1] → C/C=C/C(C)=[C:2]1\N=C=[CH:1]1 (ring closure (ring of 4)): formed C1–C2; Ea = 81.7 ± 2.1 kcal/mol; reaction energy 55.1 ± 2.1 kcal/mol